Computed reactions and their energies (electronic energies, gas phase; relative to separate molecules; ±0.02 eV)

Reactant: Br.CC(C)CN=C=S
Product: CC(C)C/N=C(/S)Br
Reaction energy: 0.01 eV


Reactant: NCN=C=S.NN
Product: NC/N=C(/S)NN
Reaction energy: -0.12 eV